Substituent effects on [R]C=C=C with formaldehyde oxide ([3+2] cycloaddition), computed (electronic energies, gas phase; relative to separate molecules; lowest routes found; from a machine-learned potential, ±0.5 kcal/mol)

R = tert-butyl: C=C=CC(C)(C)C.C=[O+][O-] → C=C1OOCC1C(C)(C)C

| R | barrier (kcal/mol) | reaction energy (kcal/mol) |
|---|---|---|
| difluoromethyl | 1 | -80 |
| H | 2 | -80 |
| hydroxymethyl | 0 | -81 |
| aminomethyl | 2 | -80 |
| tert-butyl | 3 | -78 |